Calculated reaction energies (gas phase, electronic energies; products apart; from a machine-learned potential, ±0.02 eV)

{"reactant": "OOC(S)(S)C=S", "reactions_ev": [{"product": "O=C(S)S.OC=S", "reaction_energy": -3.11}, {"product": "OOC(=S)C=S.S", "reaction_energy": 0.28, "type": "loss of hydrogen sulfide"}, {"product": "O.O=C(S)S.[C-]#[S+]", "reaction_energy": -1.41}, {"product": "SC1OOC1(S)S", "reaction_energy": 0.15}, {"product": "OO/C(S)=C/SS", "reaction_energy": -0.24, "type": "[1,3] shift of a group"}]}